Partners for CC(=N)B(O)O: lowest calculated barriers found (electronic energies, gas phase; reactants and products apart; closed-shell steps only; machine-learned potential, ±0.7 kcal/mol)

| partner | products | barrier (kcal/mol) | reaction energy (kcal/mol) |
|---|---|---|---|
| formic acid | CC(N)(OC=O)B(O)O | 6.2 | -9.9 |
| formonitrile oxide | CC1(B(O)O)NC=NO1 | 9.8 | -39.1 |
| furan | C[C@@]1(B(O)O)N[C@H]2C=C[C@@H]1O2 | 23.7 | -0.5 |
| 1,3-butadiene | CC1(B(O)O)CC=CCN1 | 25.4 | -28.0 |
| isoprene | CC1=CCC(C)(B(O)O)NC1 | 28.2 | -23.9 |
| pyridine | C[C@@]1(B(O)O)N[C@@H]2C=C[C@H]1N=C2 | 38.1 | 10.4 |
| phosphine | CC(N)(P)B(O)O | 39.1 | -14.9 |
| hydrogen chloride | CCl.[NH2+]=C=[B-](O)O | 94.8 | 50.1 |